CC(=O)CS(=O)(=O)Cl with 9 partners: lowest computed barriers found (electronic energies, gas phase; relative to separate molecules; closed-shell steps only; ±0.03 eV)

| partner | products | barrier (eV) | reaction energy (eV) |
|---|---|---|---|
| ammonia | CC(N)(O)CS(=O)(=O)Cl | 1.18 | -0.47 |
| pyrrole | C[C@](O)(CS(=O)(=O)Cl)[C@H]1C=CN=C1 | 1.86 | 0.11 |
| hydrogen chloride | CC(O)(Cl)CS(=O)(=O)Cl | 1.18 | -0.32 |
| imidazole | C/C(=C\S(=O)(=O)Cl)OC1CN=CN1 | 1.67 | 0.38 |
| silane | CC(CS(=O)(=O)Cl)O[SiH3] | 1.57 | -1.74 |
| 1-methoxybutadiene | CO[C@H]1C=CCO[C@]1(C)CS(=O)(=O)Cl | 1.38 | -0.74 |
| boron trifluoride | CC(F)(CS(=O)(=O)Cl)OB(F)F | 2.77 | -0.08 |
| hydrogen fluoride | CC(O)(F)CS(=O)(=O)Cl | 1.54 | -0.51 |
| methanethiol | CSC(C)(O)CS(=O)(=O)Cl | 1.62 | -0.51 |